Calculated reactions, lowest barriers found (gas phase, electronic energies; products apart; from a machine-learned potential)

reaction, reaction energy, barrier (kcal/mol)
CC1=CC(C)(CO)O1 >> CC(=O)/C=C(/C)CO  -23 ± 1  25 ± 1
CC1=CC(C)(CO)O1 >> C[C@@]12CO[C@@](C)(C1)O2  -8 ± 1  50 ± 1
CC1=CC(C)(CO)O1 >> C#CC.CC(=O)CO  15 ± 1  69 ± 1
CC1=CC(C)(CO)O1 >> C=C(CO)CC(C)=O  -20 ± 1  78 ± 1
CCO[C@@]1(N)ON[C@@H]1C >> CCOC(=N)C(C)NO  -13 ± 1  39 ± 1
CCO[C@@]1(N)ON[C@@H]1C >> CCOC(=[NH2+])C(C)N[O-]  33 ± 1  41 ± 1
C=C1CC=C1C(Cl)C[SiH3] >> C=C=C(C=C)C(Cl)C[SiH3]  4 ± 1  41 ± 1
C=C1CC=C1C(Cl)C[SiH3] >> ClC1C[SiH2]CC2=C1CC2  -30 ± 1  49 ± 1
C=C1CC=C1C(Cl)C[SiH3] >> C=C1CC=C1/C=C/[SiH3].Cl  14 ± 1  50 ± 1
C=C1CC=C1C(Cl)C[SiH3] >> CC1=C2[C@H](C1)[SiH2]C[C@@H]2Cl  -19 ± 1  52 ± 1
C=C1CC=C1C(Cl)C[SiH3] >> CC1=C2[C@@H](Cl)C[SiH2][C@@H]2C1  -19 ± 1  52 ± 1
C=C1CC=C1C(Cl)C[SiH3] >> C=C1C=C/C1=C\C[SiH3].Cl  17 ± 1  55 ± 1
C=C1CC=C1C(Cl)C[SiH3] >> C=C1CC[C@@]12[C@@H]([SiH3])[C@@H]2Cl  6 ± 1  76 ± 2
C=C1CC=C1C(Cl)C[SiH3] >> CC1=CC=C1C(Cl)C[SiH3]  31 ± 1  86 ± 1
C=NNC(=S)C(C)=O >> C=N/N=C(/S)C(C)=O  10 ± 1  38 ± 1
C=NNC(=S)C(C)=O >> C#N.CC(=O)C(=N)S  -7 ± 1  49 ± 1
C=NNC(=S)C(C)=O >> C=C1OCNNC1=S  6 ± 1  58 ± 1